Calculated reactions (electronic energies, gas phase; relative to separate molecules; closed-shell steps only; from a machine-learned potential)

reaction, barrier (kJ/mol)
C=CC(S)CO -> C/C=C\S.C=O | 195 ± 2
C=CC(S)CO -> C/C=C/S.C=O | 196 ± 2
C=CC(S)CO -> C[C@@H]1S[C@@H]1CO | 230 ± 2
C=CC(S)CO -> OC/C=C/CS | 250 ± 9
C=CC(S)CO -> C[C@@H]1OC[C@H]1S | 293 ± 2
C=CC(S)CO -> C[C@@H]1OC[C@@H]1S | 298 ± 2
C=CC(S)CO -> C=CC(O)CS | 306 ± 2
C=CC(S)CO -> C=CC=S.CO | 311 ± 9
C=CC(S)CO -> SC1CCOC1 | 322 ± 2
C=CC(S)CO -> C=CCS.C=O | 389 ± 2
CNC=C=NN.N/C=N\CPN -> C/N=C\C(=N/N)C(N)NCPN | 120 ± 4
CCC(=O)SSC(C)N -> CCC(=O)NC(C)SS | 139 ± 3
CCC(=O)SSC(C)N -> CC[C@@]1(O)N[C@@H](C)SS1 | 182 ± 3
CCC(=O)SSC(C)N -> CC[C@@]1(O)N[C@H](C)SS1 | 184 ± 3
CCC(=O)SSC(C)N -> CCC(=O)S[NH2+]C(C)[S-] | 218 ± 3
CCC(=O)SSC(C)N -> CC(N)=S.CCC(O)=S | 219 ± 3
CCC(=O)SSC(C)N -> C/C=C(\O)SSC(C)N | 329 ± 3
CCC(=O)SSC(C)N -> CCC(=O)CC(N)SS | 343 ± 3
N=C1CC(O)C1.S=NC1C[SiH2]1 -> C[SiH2]/C=N\SN=C1CC(O)C1 | 140 ± 9
C=C(Cl)C(C)(C)O -> C#CC(C)(C)O.Cl | 275 ± 2
C=C(Cl)C(C)(C)O -> CC1(C)OC1(C)Cl | 296 ± 2
C=C(Cl)C(C)(C)O -> C=C(C)C(=C)Cl.O | 301 ± 2
C=C(Cl)C(C)(C)O -> C=CCl.CC(C)=O | 361 ± 2
C=C(Cl)C(C)(C)O -> C.C=C(Cl)C(C)=O | 363 ± 2
CC1=N[C@@H](C=S)C[C@@]1(Cl)Br -> CC1=C(Br)CC(C=S)=N1.Cl | 180 ± 3
CC1=N[C@@H](C=S)C[C@@]1(Cl)Br -> Br.CC1=NC(C=S)C=C1Cl | 200 ± 3
CC1=N[C@@H](C=S)C[C@@]1(Cl)Br -> CC1=NC(C=S)C=C1Br.Cl | 228 ± 3
CC1=N[C@@H](C=S)C[C@@]1(Cl)Br -> CC(/N=C/C=S)=C(\Cl)CBr | 271 ± 9
CC1=N[C@@H](C=S)C[C@@]1(Cl)Br -> C=C1N[C@@H](C=S)C[C@@]1(Cl)Br | 315 ± 3
COC/C(C#CO)=C(/C)OC -> C=C(C#CO)C(C)OC.C=O | 210 ± 2
C#CC(O)=C=O.O=C1CPC1F -> O=C1C=C([C@@]2(O)CP[C@H]2F)C1=O | 188 ± 9
C=CC=C=NC(C)CC -> CCC(C)/N=C1\C=CC1 | 165 ± 3
C=CC=C=NC(C)CC -> C=C/C=C/N=C(/C)CC | 308 ± 3
CN[C@@H]1C[C@H]1N.CPC(O)C=N -> CN[C@@H]1C[C@H]1N[C@H](N)[C@@H](O)PC | 156 ± 4
C=C/C(C)=C(/C=C)OC(C)N -> C=CC(=O)C(C)C=C.CC=N | 145 ± 3
C=C/C(C)=C(/C=C)OC(C)N -> C=CC(=O)C(C)C=C.C=CN | 163 ± 3
CCOC(Cl)SC=O -> CCOC=S.O=CCl | 135 ± 2
CCOC(Cl)SC=O -> CCOC=O.S=CCl | 198 ± 3
CCOC(Cl)SC=O -> CCOC(Cl)OC=S | 209 ± 2
CCOC(Cl)SC=O -> CCOC(S)Cl.[C-]#[O+] | 226 ± 2
CCOC(Cl)SC=O -> C=C.O=CSC(O)Cl | 286 ± 2